Easiest reactions found, calculated (gas phase, electronic energies; products apart)

**FC(F)(F)O/C=C/OCC1CC1**

| product | barrier (kcal/mol) | reaction energy (kcal/mol) |
|---|---|---|
| C=C1CC1.O=CCOC(F)(F)F | 55 ± 1 | 18 ± 1 |
| C=CCCC(C=O)OC(F)(F)F | 58 ± 1 | -27 ± 1 |
| C=CCCO/C=C/OC(F)(F)F | 71 ± 1 | -5 ± 1 |
| FC(F)(F)O/[C-]=C/[OH+]CC1CC1 | 74 ± 1 | 72 ± 1 |
| CC/C=C/O/C=C/OC(F)(F)F | 75 ± 2 | -7 ± 1 |

**CO/C=C\CC(=O)O**

| product | barrier (kcal/mol) | reaction energy (kcal/mol) |
|---|---|---|
| C=CCOC.O=C=O | 50 ± 1 | 0 ± 1 |
| CO/C=C\C=C(O)O | 71 ± 1 | 21 ± 1 |
| CO/C=C\C=C=O.O | 75 ± 1 | 34 ± 1 |
| C/C=C\OC.O=C=O | 75 ± 1 | -5 ± 1 |
| CO[C@H]1C=C[C@H](O)O1 | 83 ± 1 | 15 ± 1 |

**C=COCOC(C)=O**

| product | barrier (kcal/mol) | reaction energy (kcal/mol) |
|---|---|---|
| C=O.CC(=O)CC=O | 51 ± 1 | 18 ± 1 |
| C=C1OCCOCO1 | 73 ± 1 | 19 ± 1 |
| C=C=O.C=COCO | 75 ± 1 | 38 ± 1 |
| C=COCOC(=C)O | 75 ± 1 | 28 ± 1 |
| CC(=O)OC1CCO1 | 80 ± 1 | 0 ± 1 |